Lowest calculated barriers found (gas phase, no zero-point energy; relative to separate molecules; ±0.8 kcal/mol)

Reactions of CC1N/C1=C/Cl.CCCC=O

| product | barrier (kcal/mol) | reaction energy (kcal/mol) |
|---|---|---|
| CCC[C@H](O)[C@@H](Cl)C1=N[C@H]1C | 21 | -21 |
| CCC[C@H]1O[C@H](C)C(=N)[C@@H]1Cl | 38 | -54 |
| CC/C=C/O[C@]1(CCl)N[C@H]1C | 40 | -19 |
| CC/C=C/OC(C)/C(N)=C\Cl | 55 | -34 |